Isomers by computed energy, kJ/mol (electronic energies, gas phase; best shapes found; ±4 kJ/mol)

CC(C)(C)CN1C(=N)CC(N)C1=O < CC(C)(C)CNC(=O)C(N)CC#N < CC(C)(C)CNC(=O)C1CC(=N)N1
0, 25, 88